Calculated relative energies of isomers, kJ/mol (gas phase, electronic energies; best shapes found)

| isomer | energy |
|---|---|
| C=CN(C#CCO)C(=O)CC | 0 |
| C=CN1[C][C@H](CO)[C@H](C)C1=O | 1 ± 3 |
| C=CN1[C]C(CO)CCC1=O | 19 ± 3 |
| C=CN(/C=C1\CO1)C(=O)CC | 20 ± 3 |
| C=C[N+](=C=CCO)/C([O-])=C/C | 222 ± 9 |